Calculated reactions (gas phase, no zero-point energy; relative to separate molecules; closed-shell steps only)

# OCOC1(Cl)CC1
→ C=O.OC1(Cl)CC1: activation energy 49.8 ± 0.5 kcal/mol
→ C=C(CCl)OCO: activation energy 57.1 ± 2.1 kcal/mol
→ Cl.OCOC1=CC1: activation energy 59.2 ± 0.5 kcal/mol
→ O=COC1(Cl)CC1.[H][H]: activation energy 89.5 ± 0.5 kcal/mol


# Cc1nc(=O)oo1.O=C1SSC1=S
→ C=C1OOC(=O)N1C1(S)SSC1=O: activation energy 38.2 ± 0.9 kcal/mol


# CS(=O)(=O)CC(=O)NO
→ CS(=O)(=O)C/C(O)=N/O: activation energy 53.5 ± 0.6 kcal/mol
→ CS(=O)(O)=CC(=O)NO: activation energy 58.2 ± 0.6 kcal/mol
→ CS(=O)(=O)/C=C(/O)NO: activation energy 61.2 ± 0.6 kcal/mol
→ C=S(=O)(O)CC(=O)NO: activation energy 65.3 ± 0.7 kcal/mol
→ C=S1(=O)CC(O)(NO)O1: activation energy 73.0 ± 0.6 kcal/mol